Calculated barriers (electronic energies, gas phase; machine-learned potential)

reaction, barrier (kJ/mol)
C=C(COC)C1=C(CC)OC1 >> C=C(COC)C(=C)C(=O)CC  125 ± 2
C=C(COC)C1=C(CC)OC1 >> C=C1OC/C1=C(/CC)COC  325 ± 9
C=C(COC)C1=C(CC)OC1 >> C=C(C#CCC)COC.C=O  333 ± 2
C=C(COC)C1=C(CC)OC1 >> C=C(COC)C(=C=CC)CO  349 ± 2
C=C[C@H]1N[C@@H](O)O1 >> C=CC=O.N=CO  169 ± 2
C=C[C@H]1N[C@@H](O)O1 >> C=CC(N)OC=O  173 ± 2
C=C[C@H]1N[C@@H](O)O1 >> C=CC(O)NC=O  183 ± 2
C=C[C@H]1N[C@@H](O)O1 >> C=CC=N.O=CO  197 ± 2
C=C(O)N(CC)OC >> C=O.CC/N=C(\C)O  148 ± 3
C=C(O)N(CC)OC >> CCN(OC)C(C)=O  187 ± 2
C=C(O)N(CC)OC >> C=C(O)/N=C/C.CO  263 ± 2
C=C(O)N(CC)OC >> C=C(O)N(C)COC  379 ± 2
CCOS/C=N/CO >> CC=O.OCNC=S  197 ± 2
CCOS/C=N/CO >> C=O.CCOSC=N  205 ± 2
CCOS/C=N/CO >> CCO.OCN=C=S  253 ± 2